Ring opening, calculated (gas phase, electronic energies; closed-shell steps only)

reaction energy, barrier in kcal/mol
C=C(C)P1OS1 → C=C(C)P(=O)=S: -43.3 ± 0.4, 25.8 ± 2.1
CC1(ON)CC=C1OP(F)F → C=C/C(OP(F)F)=C(\C)ON: -7.2 ± 0.8, 34.8 ± 0.8
O=C1N2CSC12O → [O-]C1=NC[S+]=C1O: -25.0 ± 0.5, 0.7 ± 0.5
NC1(Br)C=CC1 → C=C/C=C(/N)Br: -9.2 ± 0.4, 36.2 ± 0.4
O=C[C@]1(S)N[C@]1(P)Br → [O-]/C=C(S)/[NH+]=C(\P)Br: 7.5 ± 0.6, 21.1 ± 0.6
COB1CNN1 → C=[B-]([NH+]=N)OC: 19.5 ± 2.1, 42.4 ± 0.5
CC/C(O)=C1/CSN1C → C=C(C(=[OH+])CC)N(C)[S-]: 18.1 ± 2.1, 32.7 ± 2.1
COC1=NCC1CF → C=N/C(=C/CF)OC: 8.0 ± 0.6, 37.8 ± 0.6
CCC1=NC(N)=C=C(Cl)O1 → CCC#[N+]C(N)=C=C([O-])Cl: 33.6 ± 0.7, 34.4 ± 0.7
NC1=CCC1Br → C=C/C(N)=C/Br: -7.0 ± 0.4, 32.3 ± 0.4
CSC1(C)CC1=C=C=O → C=C(C#C[O-])/C(C)=[S+]/C: 16.7 ± 2.2, 27.7 ± 0.7
C=C(OC)[C@]1(OC)C(=S)[C@@H]1O → C=C(OC)/C(OC)=C(/[S-])C=[OH+]: -4.2 ± 2.1, 11.1 ± 0.8
CC1=CCP1O → C=C/C(C)=P/O: 3.7 ± 0.4, 18.9 ± 0.5